Computed reactions, easiest found (gas phase, electronic energies; reactants and products apart; ±0.6 kcal/mol)

From CNC(O)NP(C)CO

| product | barrier (kcal/mol) | reaction energy (kcal/mol) |
|---|---|---|
| CN/C=N/P(C)CO.O | 24.8 | +3.2 |
| CN.CP(CO)NC=O | 32.8 | -3.0 |
| C=O.CNC(O)NPC | 80.4 | +22.5 |

From OCOC1(O)NO1

| product | barrier (kcal/mol) | reaction energy (kcal/mol) |
|---|---|---|
| O=C(NO)OCO | 33.1 | -27.2 |
| C=O.NOC(=O)O | 37.3 | -9.4 |
| NOC(=O)OCO | 41.7 | -26.1 |
| C=O.OC1(O)NO1 | 53.6 | +16.6 |
| OCO/C(O)=N\O | 57.1 | -10.1 |

From Cl/C=C/C1CC1.[C-]#[N+]/C=C(/C)Cl

| product | barrier (kcal/mol) | reaction energy (kcal/mol) |
|---|---|---|
| C/C(Cl)=[C-]/[N+]#CC(CCl)C1CC1 | 45.5 | +15.3 |
| [CH]N(/C=C(/C)Cl)C(Cl)C=C1CC1 | 51.8 | +31.4 |
| C/C(Cl)=C1/[C]N1C(CCl)C1CC1 | 81.1 | +35.1 |
| C/C(Cl)=C1/[C]N1C(Cl)CC1CC1 | 85.9 | +36.2 |

From BCC(S)(OCN)/C(C)=C/Cl

| product | barrier (kcal/mol) | reaction energy (kcal/mol) |
|---|---|---|
| C[C@]1(CCl)BC[C@@]1(S)OCN | 21.7 | -4.2 |